Computed activation energies (gas phase, electronic energies; relative to separate molecules; closed-shell steps only; ±0.6 kcal/mol)

CCP(O)C(CCO)OC

| product | barrier (kcal/mol) | kind |
|---|---|---|
| CC/P=C(\CCO)OC.O | 68.4 | loss of water |
| C=O.CCP(O)C(C)OC | 95.1 | loss of formaldehyde |


C#N.CC(=O)OCC1CC1

| product | barrier (kcal/mol) | kind |
|---|---|---|
| C=C(OC=N)OCC1CC1 | 48.4 | addition |


CC(=O)N1CC(F)C=N1

| product | barrier (kcal/mol) | kind |
|---|---|---|
| CC(=O)n1cccn1.F | 50.5 | loss of hydrogen fluoride |
| C=C([O-])N1CC(F)C=[NH+]1 | 64.4 | [1,4] hydrogen shift |
| CC=O.FC1=CN=NC1 | 84.3 | loss of acetaldehyde |
| C=C=O.FC1CN=NC1 | 84.7 | loss of ketene |
| CC(=O)[C@H]1N=NC[C@@H]1F | 84.7 | [1,3] shift of a group |
| CC=O.FC1C=NN=C1 | 94.7 | loss of acetaldehyde |


C[C@H]1[SiH2]O[C@@H](O)[C@H]1N(C)N

| product | barrier (kcal/mol) | kind |
|---|---|---|
| C[C@@H]([SiH2]O)[C@@H](C=O)N(C)N | 46.8 |  |


CC[C@H]1C[C@H](C=O)P1N

| product | barrier (kcal/mol) | kind |
|---|---|---|
| CCC(C/C=C\O)P=N | 26.2 |  |
| CCC1CC=COP1N | 36.7 | [1,3] shift of a group |
| CC/C(C/C=C\O)=P\N | 45.4 |  |
| CCC1CC(C=O)=P1.N | 55.1 | loss of ammonia |
| C=CCC.N/P=C/C=O | 57.8 | retro-[2+2] cycloaddition |
| CCC(CCC=O)P=N | 79.5 |  |


COC(=O)CS

| product | barrier (kcal/mol) | kind |
|---|---|---|
| COC1(O)CS1 | 37.2 |  |
| CO.O=C1CS1 | 49.2 | loss of methanol |
| CO/C(O)=C\S | 70.2 | [1,3] hydrogen shift |
| CO/C(O)=C/S | 71.5 | [1,3] hydrogen shift |
| CO.O=C=CS | 74.2 | loss of methanol |
| C=O.O=CCS | 82.5 | loss of formaldehyde |
| C=C(OC)OS | 83.0 | [1,3] shift of a group |
| COC1(S)CO1 | 87.5 |  |